Computed reactions, easiest found (gas phase, no zero-point energy; products apart; machine-learned potential, ±0.6 kcal/mol)

reaction, barrier, reaction energy (kcal/mol)
CP(C)CC#CC(N)=O>>CP(C)CC#CC(=N)O  47.3  +12.4
CP(C)CC#CC(N)=O>>CP(C)C=C=C=C(N)O  55.7  +26.8
CP(C)CC#CC(N)=O>>CP(C)CC(N)=C=C=O  64.4  +4.5
CP(C)CC#CC(N)=O>>C#CCP(C)C.N=C=O  73.0  +16.2
CP(C)CC#CC(N)=O>>C=C=C=C(N)OP(C)C  73.5  +22.3